Calculated relative energies of isomers, kcal/mol (gas phase, electronic energies; best shapes found; machine-learned potential, ±0.7 kcal/mol)

| isomer | energy |
|---|---|
| C#C[C@@H]1S[C@@H](/N=C\Cl)[C@@H]1C | 0 |
| C=CC=C=CS/C=N\CCl | 5 |
| C[C@@H]1C=C=CS[C@H]1/N=C\Cl | 7 |
| C[C@]12CC1=CS[C@H]2/N=C\Cl | 8 |

| isomer | energy |
|---|---|
| C#CC1(C(=O)Cl)NCC=C1C | 0 |
| C=C1N2CC=C(C)C12C(=O)Cl | 0 |
| C#C[C@@]1(C(=O)Cl)N2CC[C@@]21C | 31 |

| isomer | energy |
|---|---|
| C=C=C(C(C)=O)C(SC)SC | 0 |
| C=C(C#CC)OC(SC)SC | 22 |
| C=C=C=C(C)OC(SC)SC | 30 |

| isomer | energy |
|---|---|
| C=CC(=O)/C(=C\C)CC(C)=O | 0 |
| C=CC(=O)C1=C[C@@H](C)O[C@H]1C | 2 |
| C=CC1(O)OC(=C)C/C1=C/C | 11 |
| C=CC1=C2C[C@@](C)(O1)O[C@H]2C | 49 |

| isomer | energy |
|---|---|
| CC1(Cl)OC=C/C(=C(\O)Cl)S1 | 0 |
| C=C(Cl)S/C(CC=O)=C(/O)Cl | 12 |
| C=C(Cl)SC(/C=C\O)=C(/O)Cl | 16 |

| isomer | energy |
|---|---|
| C/C(N)=C1\C(=S)C1Br | 0 |
| C/C(N)=C1/C(=S)C1Br | 0 |
| C[C@@]1(N)C(=C=S)[C@H]1Br | 7 |

| isomer | energy |
|---|---|
| C=C(C=N)/C(CCl)=N/C | 0 |
| CNC1(CCl)C=C1C=N | 35 |
| C/[NH+]=C(/C=C=C[NH-])CCl | 45 |
| C=[NH+]C1(CCl)C/C1=C/[NH-] | 64 |
| C[NH2+]C1([CH-]Cl)C=C1C=N | 93 |

| isomer | energy |
|---|---|
| CC1=C(Br)OCSC1=C=O | 0 |
| CC(=C=C=O)C(Br)OC=S | 20 |
| CC(=O)C1=C=C(Br)OCS1 | 28 |

| isomer | energy |
|---|---|
| CN(C=S)CN | 0 |
| CN1CNSC1 | 15 |
| C=NSCNC | 23 |

| isomer | energy |
|---|---|
| CC1=CSC(C(=O)Br)=C(O)S1 | 0 |
| CC1=CS/C(=C(/O)Br)C(=O)S1 | 3 |
| CC(=S)CSC(=C=O)C(=O)Br | 13 |
| C/C(S)=C/SC(=C=O)C(=O)Br | 14 |